Lowest calculated barriers found (gas phase, no zero-point energy; products apart; machine-learned potential, ±3 kJ/mol)

From CC/N=C1/N=NC(=O)C(N)O1
→ CCN=C=NN=C=O.NC=O: activation energy 162 kJ/mol   ΔE = -10 kJ/mol  (retro-[4+2] cycloaddition)
→ CCNC(=O)/N=N\C(=O)C=N: activation energy 186 kJ/mol   ΔE = -54 kJ/mol
→ CC/N=C1\OC(N)C1=O.N#N: activation energy 225 kJ/mol   ΔE = -183 kJ/mol  (loss of nitrogen)
→ CC/N=C(O)/N=N\C(=O)C=N: activation energy 248 kJ/mol   ΔE = 39 kJ/mol
→ CCN=C=NNC(=O)C(N)=O: activation energy 275 kJ/mol   ΔE = -145 kJ/mol
→ CC/N=C1\OC2NN1NC2=O: activation energy 275 kJ/mol   ΔE = 25 kJ/mol